Calculated reactions, lowest barriers found (electronic energies, gas phase; products apart; machine-learned potential)

{
 "reactant": "CO/C(F)=C/C(C)(C)F",
 "reactions_kj_mol": [
  {
   "product": "C=C(C)/C=C(\\F)OC.F",
   "barrier": 222,
   "reaction_energy": 48,
   "error": 3,
   "type": "loss of hydrogen fluoride"
  },
  {
   "product": "COC(F)=C=C(C)C.F",
   "barrier": 286,
   "reaction_energy": 129,
   "error": 3,
   "type": "loss of hydrogen fluoride"
  },
  {
   "product": "CC(C(=O)F)C(C)(C)F",
   "barrier": 289,
   "reaction_energy": -156,
   "error": 3,
   "type": "[1,3] shift of a group"
  },
  {
   "product": "CO[C@@H](F)[C@@H]1C[C@]1(C)F",
   "barrier": 348,
   "reaction_energy": 23,
   "error": 9
  }
 ]
}